Easiest reactions found, calculated (gas phase, electronic energies; relative to the pair in contact; products in contact)

**C=[N+]([O-])[O-].CC/C=C/C=O**

| product | barrier (kcal/mol) | reaction energy (kcal/mol) |
|---|---|---|
| C=[N+]([O-])OC(/C=C\[O-])CC | 8.6 ± 0.7 | 5.2 ± 0.7 |
| C/C=C\C=C/[O-].C[N+](=O)[O-] | 19.5 ± 0.7 | -5.3 ± 0.7 |
| CCC=C=C[O-].C[N+](=O)[O-] | 28.1 ± 0.7 | 19.6 ± 0.7 |
| CC/[C-]=C/C=O.C[N+](=O)[O-] | 35.8 ± 0.7 | 32.8 ± 0.7 |

---

**C=[N+]([O-])[O-].O=CCc1ccc([N+](=O)[O-])cc1**

| product | barrier (kcal/mol) | reaction energy (kcal/mol) |
|---|---|---|
| C=[N+]([O-])O.O=CC=C1C=CC(=[N+]([O-])[O-])C=C1 | 11.9 ± 1.1 | 5.9 ± 1.1 |

---

**C=[N+]([O-])[O-].C=[N+]=[N-]**

| product | barrier (kcal/mol) | reaction energy (kcal/mol) |
|---|---|---|
| C=[N+]=NCN([O-])[O-] | 15.8 ± 0.5 | -10.2 ± 0.5 |
| C[N+](=O)[O-].[CH-]=[N+]=[N-] | 16.5 ± 0.5 | 10.0 ± 0.5 |